Calculated reactions (gas phase, no zero-point energy; reactants and products apart; closed-shell steps only)

C[C:1]1(C(=[S:2])[CH2:3][SiH3:4])C[O:5]1>>C[C:1]1(C[O:5][SiH3:4])C(=[CH2:3])[S:2]1
broken C1–O5, C3–Si4; formed C1–S2, Si4–O5
barrier 137 ± 2 kJ/mol; ΔE = -91 ± 2 kJ/mol

C[C:1]1(C(=S)C[SiH3])[CH2:2][O:3]1>>C[CH:1](C(=S)C[SiH3])[CH:2]=[O:3]
broken C1–O3, C2–H4; formed C1–H4
barrier 217 ± 9 kJ/mol; ΔE = -75 ± 2 kJ/mol

CC1(C(=[S:1])[CH2:2][SiH3])CO1>>CC1(/C([SH:1])=[CH:2]/[SiH3])CO1
broken C2–H3; formed S1–H3
barrier 228 ± 2 kJ/mol; ΔE = 22 ± 2 kJ/mol

CC1(C(=S)C[SiH3:1])[CH2:2][O:3]1>>CC1([CH3:2])C(=S)C[SiH2:1][O:3]1
broken Si1–H4, C2–O3; formed Si1–O3, C2–H4
barrier 236 ± 3 kJ/mol; ΔE = -238 ± 2 kJ/mol

[SiH3]CC(=S)[C:2]1([CH3:1])C[O:3]1>>[SiH3]CC(=S)[C:2](C[OH:3])=[CH2:1]
broken C1–H4, C2–O3; formed O3–H4
barrier 261 ± 2 kJ/mol; ΔE = -38 ± 2 kJ/mol

C/[CH:1]=C(\Cl)[O:2][O:3][CH3:4]>>C[CH2:1]C(Cl)=[O:2].[O:3]=[CH2:4]
broken O2–O3, C4–H5; formed C1–H5
barrier 35 ± 2 kJ/mol; ΔE = -276 ± 2 kJ/mol

C/[CH:1]=C(\Cl)[O:2][O:3]C>>C[CH:1](C(Cl)=[O:2])[O:3]C
broken O2–O3; formed C1–O3
barrier 37 ± 9 kJ/mol; ΔE = -312 ± 2 kJ/mol

CB(C)C(C=C(C)[CH3:2])=[CH2:1]>>CB(C)/C(=C/C(C)=[CH2:2])[CH3:1]
broken C2–H3; formed C1–H3
barrier 147 ± 3 kJ/mol; ΔE = 2 ± 3 kJ/mol

CB(C)C(C=[C:2](C)C)=[CH2:1]>>CB(C)C1=C[C:2](C)(C)[CH2:1]1
formed C1–C2
barrier 182 ± 3 kJ/mol; ΔE = 27 ± 3 kJ/mol

CB(C)[C:2](=[CH2:1])[CH:3]=C(C)[CH3:4]>>CB(C)[C@@H:2]1[CH2:1][C@H:3]1C(C)=[CH2:4]
broken C4–H5; formed C1–C3, C2–H5
barrier 284 ± 9 kJ/mol; ΔE = 24 ± 3 kJ/mol

CB(C)[C:2](=[CH2:1])[CH:3]=[C:4](C)C>>CB(C)[C@:2]12[CH2:1][C@H:3]1[C:4]2(C)C
formed C1–C3, C2–C4
barrier 299 ± 3 kJ/mol; ΔE = 77 ± 3 kJ/mol

C/N=C/[N:1]([CH3:2])[NH2:3]>>C/N=C/[N:1]=[CH2:2].[NH3:3]
broken N1–N3, C2–H4; formed N3–H4
barrier 287 ± 2 kJ/mol; ΔE = -6 ± 2 kJ/mol

C/[N:1]=C/[N:2](N)[CH3:3]>>C[N:1](/C=[N:2]/N)[CH3:3]
broken N2–C3; formed N1–C3
barrier 309 ± 2 kJ/mol; ΔE = 2 ± 2 kJ/mol

CC1(C([OH:1])=[C:2]=C=O)CC1>>CC1(C(=[O:1])[CH:2]=C=O)CC1
broken O1–H3; formed C2–H3
barrier 134 ± 2 kJ/mol; ΔE = -74 ± 2 kJ/mol

C[C:1]1(C([OH:2])=[C:3]=C=O)C[CH2:4]1>>C[C:1]1(C[CH3:4])C(=[O:2])[C:3]1=C=O
broken C1–C4, O2–H5; formed C1–C3, C4–H5
barrier 227 ± 2 kJ/mol; ΔE = 25 ± 2 kJ/mol

C[C:1]1(C(O)=[C:2]=C=O)C[CH2:3]1>>C[C:1]1=C(O)[C:2](=C=O)[CH2:3]C1
broken C1–C3; formed C2–C3
barrier 236 ± 8 kJ/mol; ΔE = -94 ± 2 kJ/mol

O=[C:4]=C=[C:3](O)[C:2]1([CH3:1])CC1>>C1C[C:2]1=[CH2:1].O=[CH:4]C#[C:3]O
broken C1–H5, C2–C3; formed C4–H5
barrier 377 ± 2 kJ/mol; ΔE = 270 ± 2 kJ/mol

C[C:1]1([C:2](O)=C=[C:3]=O)C[CH2:4]1>>C[C:1]1=[CH:4]C1.O=[CH:3]C#[C:2]O
broken C1–C2, C4–H5; formed C3–H5
barrier 403 ± 2 kJ/mol; ΔE = 318 ± 2 kJ/mol

O=[C:3]=[C:2]=C(O)C1([CH3:1])CC1>>O=[C:3]1[CH2:1]C2(CC2)C(O)=[CH:2]1
broken C1–H4; formed C1–C3, C2–H4
barrier 438 ± 2 kJ/mol; ΔE = -122 ± 2 kJ/mol

BrCC(C=[CH2:2])=[O:3].CN1NC1(C)[SH:1]>>CN1NC1(C)[S:1][CH2:2]/C=C(/CBr)[OH:3]
broken S1–H4; formed S1–C2, H4–O3
barrier 77 ± 4 kJ/mol; ΔE = -67 ± 4 kJ/mol

BrCC(C=[CH2:2])=[O:3].CN1C(C)(S)[NH:1]1>>CN1C(C)(S)[N:1]1[CH2:2]/C=C(\CBr)[OH:3]
broken N1–H4; formed N1–C2, H4–O3
barrier 216 ± 4 kJ/mol; ΔE = -44 ± 4 kJ/mol

BrCC(C=[CH2:2])=[O:3].CN1NC1(S)[CH3:1]>>CN1NC1(S)[CH2:1][CH2:2]/C=C(/CBr)[OH:3]
broken C1–H4; formed C1–C2, H4–O3
barrier 222 ± 4 kJ/mol; ΔE = -60 ± 4 kJ/mol

FNC[C:2]#[CH:1].O[NH:3]/C=[CH:4]\Br>>O/[N:3]=C/[CH:4](Br)[C:2](CNF)=[CH2:1]
broken N3–H5; formed C1–H5, C2–C4
barrier 116 ± 3 kJ/mol; ΔE = -220 ± 3 kJ/mol

C[CH:3]([N:2]=C=[CH2:1])[NH2:4]>>C([CH3:1])#[N:2].C[CH:3]=[NH:4]
broken N2–C3, N4–H5; formed C1–H5
barrier 102 ± 2 kJ/mol; ΔE = -40 ± 2 kJ/mol

N[CH:3]([N:2]=C=[CH2:1])[CH3:4]>>C([CH3:1])#[N:2].N[CH:3]=[CH2:4]
broken N2–C3, C4–H5; formed C1–H5
barrier 132 ± 2 kJ/mol; ΔE = -27 ± 2 kJ/mol

C=[C:1]=NC(C)[NH2:2]>>C=[C:1]1[N-]C(C)[NH2+:2]1
formed C1–N2
barrier 181 ± 2 kJ/mol; ΔE = 162 ± 2 kJ/mol

C[CH:3](N)[N:2]=C=[CH2:1]>>C[CH:3](N)[CH2:1]C#[N:2]
broken N2–C3; formed C1–C3
barrier 192 ± 2 kJ/mol; ΔE = -115 ± 2 kJ/mol

C=[C:1]([OH:2])[N:3](C)C(=C=O)/N=N/C>>C/N=N/C(=C=O)[NH:3]C.C=[C:1]=[O:2]
broken C1–N3, O2–H4; formed N3–H4
barrier 185 ± 3 kJ/mol; ΔE = 82 ± 3 kJ/mol

C=C(O)[N:1]([CH3:2])[C:3](=C=[O:4])/N=N/C>>C/N=N/[C:3]#C[OH:4].C=C(O)[N:1]=[CH2:2]
broken N1–C3, C2–H5; formed O4–H5
barrier 314 ± 4 kJ/mol; ΔE = 234 ± 3 kJ/mol

CCC[C:2](=C=[CH2:1])[CH:3](C=N)[SH:4]>>CCC[C:2]#C[CH3:1].N=C[CH:3]=[S:4]
broken C2–C3, S4–H5; formed C1–H5
barrier 157 ± 3 kJ/mol; ΔE = 82 ± 3 kJ/mol

C=[C:1]=C(CCC)[CH:2](S)[CH:3]=[NH:4]>>C=[CH:1]/C(CCC)=[CH:2]\S.[CH:3]#[N:4]
broken C2–C3, N4–H5; formed C1–H5
barrier 169 ± 3 kJ/mol; ΔE = -25 ± 3 kJ/mol

CCC[C:2](=C=[CH2:1])[CH:3](S)C=[NH:4]>>CCC[C:2]#C[CH2:1][NH:4]/C=[CH:3]\S
broken C2–C3; formed C1–N4
barrier 185 ± 3 kJ/mol; ΔE = 22 ± 3 kJ/mol

C=C=C(CCC)C([SH:1])[CH:2]=[NH:3]>>C=C=C(CCC)[C@H]1[S:1][C@@H:2]1[NH2:3]
broken S1–H4; formed S1–C2, N3–H4
barrier 240 ± 3 kJ/mol; ΔE = -10 ± 3 kJ/mol

CC(=[NH:1])[CH2:2][NH:3][CH:4](C)C>>CC([NH2:1])=[CH2:2].C[C:4](C)=[NH:3]
broken C2–N3, C4–H5; formed N1–H5
barrier 227 ± 2 kJ/mol; ΔE = 48 ± 2 kJ/mol

CC(=N)C[NH:1][CH:2](C)[CH3:3]>>CC(=N)C[NH2:1].C[CH:2]=[CH2:3]
broken N1–C2, C3–H4; formed N1–H4
barrier 310 ± 2 kJ/mol; ΔE = 83 ± 2 kJ/mol

CC(=N)C[NH:1][CH:2](C)[CH3:3]>>CC(=N)C/[N:1]=[CH:2]/C.[CH4:3]
broken N1–H4, C2–C3; formed C3–H4
barrier 365 ± 9 kJ/mol; ΔE = 54 ± 2 kJ/mol

CC(C)N[CH2:3][C:1](C)=[NH:2]>>CC(C)N[CH3:3].C[C:1]#[N:2]
broken C1–C3, N2–H4; formed C3–H4
barrier 417 ± 3 kJ/mol; ΔE = 29 ± 2 kJ/mol

CO/[C:1](=C(\P)[CH2:2][S:3][CH3:4])N(C)C>>CO[CH:1](C(P)=[CH2:2])N(C)C.[S:3]=[CH2:4]
broken C2–S3, C4–H5; formed C1–H5
barrier 189 ± 3 kJ/mol; ΔE = 118 ± 3 kJ/mol

CO/[C:1](=[C:2](\P)CSC)[N:3](C)[CH3:4]>>CO[C@:1]1([CH3:4])[C@@:2](P)(CSC)[N:3]1C
broken N3–C4; formed C1–C4, C2–N3
barrier 338 ± 9 kJ/mol; ΔE = 31 ± 3 kJ/mol